Computed reactions, easiest found (electronic energies, gas phase; products apart; closed-shell steps only)

From C/C=C\CN(S)C(=O)OCS
- C/C=C\CN(S)C(=O)O.C=S: reaction energy 77 ± 3 kJ/mol, Ea = 111 ± 3 kJ/mol
- C=CC(C)O/C(=N/S)OCS: reaction energy 85 ± 3 kJ/mol, Ea = 219 ± 3 kJ/mol
- C=CC(C)O/C(=N\S)OCS: reaction energy 86 ± 3 kJ/mol, Ea = 229 ± 3 kJ/mol
- CC1CCN(C(=O)OCS)S1: reaction energy -68 ± 3 kJ/mol, Ea = 310 ± 3 kJ/mol
- C=C[C@H]1CN(S)[C@H](OCS)O1: reaction energy 106 ± 3 kJ/mol, Ea = 354 ± 3 kJ/mol


From C=C=C1CP1
- C=C=C=CP: reaction energy 16 ± 2 kJ/mol, Ea = 192 ± 8 kJ/mol
- C1#CCPC1: reaction energy 128 ± 1 kJ/mol, Ea = 234 ± 8 kJ/mol
- C=C=CC=P: reaction energy -33 ± 1 kJ/mol, Ea = 244 ± 2 kJ/mol
- C=CC1=PC1: reaction energy -60 ± 1 kJ/mol, Ea = 288 ± 9 kJ/mol


From CC(C)C(C)C(C)(C)S
- C=C(C)C(C)C(C)C.S: reaction energy 77 ± 3 kJ/mol, Ea = 262 ± 3 kJ/mol
- CC(C)=C(C)C(C)C.S: reaction energy 75 ± 3 kJ/mol, Ea = 265 ± 3 kJ/mol
- CC(C)=S.CCC(C)C: reaction energy 64 ± 3 kJ/mol, Ea = 298 ± 3 kJ/mol
- C.CC(=S)C(C)C(C)C: reaction energy 52 ± 3 kJ/mol, Ea = 357 ± 9 kJ/mol


From C[C@H]1CO[C@]1(C)CN=C=C=O
- C=C(C)C(C)COC(=O)C#N: reaction energy -251 ± 3 kJ/mol, Ea = 134 ± 4 kJ/mol
- C/C=C(\C)CN=C=C=O.C=O: reaction energy 62 ± 3 kJ/mol, Ea = 259 ± 3 kJ/mol
- C=C(CN=C=C=O)C(C)CO: reaction energy -10 ± 3 kJ/mol, Ea = 271 ± 3 kJ/mol
- C=CC.CC(=O)CN=C=C=O: reaction energy 24 ± 3 kJ/mol, Ea = 275 ± 3 kJ/mol


From CC#C/C=C\CBr
- C=CC=C=C(C)Br: reaction energy 11 ± 2 kJ/mol, Ea = 158 ± 2 kJ/mol


From CC(=O)C(F)C[SiH3]
- C=CC(C)=O.F[SiH3]: reaction energy -79 ± 2 kJ/mol, Ea = 154 ± 2 kJ/mol
- C[C@H]1O[SiH2]C[C@@H]1F: reaction energy -138 ± 2 kJ/mol, Ea = 194 ± 2 kJ/mol
- CC(=O)/C=C/[SiH3].F: reaction energy 50 ± 2 kJ/mol, Ea = 252 ± 2 kJ/mol
- C[C@]1(O)[C@H](F)[C@H]1[SiH3]: reaction energy 95 ± 2 kJ/mol, Ea = 294 ± 2 kJ/mol
- C=C(O)C(F)C[SiH3]: reaction energy 49 ± 2 kJ/mol, Ea = 296 ± 2 kJ/mol
- C/C(O)=C(\F)C[SiH3]: reaction energy 51 ± 2 kJ/mol, Ea = 306 ± 2 kJ/mol
- O=C1C[SiH2]CC1F.[H][H]: reaction energy 65 ± 2 kJ/mol, Ea = 334 ± 2 kJ/mol